Computed reactions, easiest found (electronic energies, gas phase; products apart; from a machine-learned potential, ±0.7 kcal/mol)

reaction, barrier, reaction energy (kcal/mol)
N[SiH](N)C1(OO)CCOC1 -> N[SiH](N)O.O=C1CCOC1 | 20 | -88
N[SiH](N)C1(OO)CCOC1 -> C=CC(CO)(OO)[SiH](N)N | 80 | +6